Loss of fluoromethane, calculated reaction energy (gas phase, no zero-point energy; products apart; closed-shell steps only; machine-learned potential, ±3 kJ/mol)

(reaction energy; kJ/mol)
- C[C@@H](O)[C@](C)(O)CF → CC(=O)C(C)O.CF: 55
- COC(F)(NC1CC1)SC → CF.COC(=S)NC1CC1: 28
- C/C=C(/CC)CCF → C=CC(=C)CC.CF: 99
- COC(F)(NC1CC1)SC → CF.CSC(=O)NC1CC1: -26